Calculated reactions, lowest barriers found (gas phase, electronic energies; relative to separate molecules; products apart, ions in contact; machine-learned potential)

**NC1=NSN=C(F)C1**
1. NC1=N[SH+][N-]C(F)=C1; Ea = 33.2 ± 0.6 kcal/mol   ΔE 22.1 ± 0.6 kcal/mol
2. N=C1CC(F)=NSN1; Ea = 52.1 ± 0.6 kcal/mol   ΔE 11.2 ± 0.6 kcal/mol
3. C=C(F)N=S.N#CN; Ea = 65.9 ± 0.6 kcal/mol   ΔE 56.6 ± 2.1 kcal/mol
4. F.NC1=NSN=C=C1; Ea = 82.0 ± 0.6 kcal/mol   ΔE 51.0 ± 0.6 kcal/mol

* * *

**C[C@H]1C[C@@](C)(S)OCC1=O**
1. CC(=S)CC(C)C(=O)CO; Ea = 40.0 ± 0.7 kcal/mol   ΔE 6.1 ± 0.7 kcal/mol
2. CC1=CC(C)C(=O)CO1.S; Ea = 53.5 ± 0.8 kcal/mol   ΔE 18.7 ± 0.7 kcal/mol
3. C=C1CC(C)C(=O)CO1.S; Ea = 54.0 ± 0.7 kcal/mol   ΔE 22.2 ± 0.7 kcal/mol
4. C[C@H]1C[C@]2(C)OC[C@@]1(O)S2; Ea = 55.4 ± 0.7 kcal/mol   ΔE -0.5 ± 0.7 kcal/mol
5. C=C(S)CC(C)C(=O)CO; Ea = 71.5 ± 0.7 kcal/mol   ΔE 13.0 ± 0.7 kcal/mol
6. CO[C@@]1(C)C[C@H](C)C(=O)S1; Ea = 72.8 ± 0.7 kcal/mol   ΔE -7.2 ± 0.7 kcal/mol
7. C/C(S)=C/C(C)C(=O)CO; Ea = 75.3 ± 0.7 kcal/mol   ΔE 11.5 ± 0.7 kcal/mol
8. CC(=S)OCC(=O)C(C)C; Ea = 77.1 ± 0.7 kcal/mol   ΔE 5.5 ± 0.7 kcal/mol

* * *

**CC#C/C=C1\CCNC1N**
1. CC=C=CC1=CCNC1N; Ea = 51.5 ± 0.7 kcal/mol   ΔE 2.3 ± 0.7 kcal/mol

* * *

**CN1O/C(=C\O)C1(C)C**
1. CN1C(O)C(=O)C1(C)C; Ea = 22.0 ± 2.1 kcal/mol   ΔE -47.8 ± 0.6 kcal/mol

* * *

**C=C(O)SCF.C=C1NOC1=S**
1. O=C(CCC1NOC1=S)SCF; Ea = 20.8 ± 0.8 kcal/mol   ΔE -43.3 ± 0.8 kcal/mol
2. C=C1NOC1=S.CC(=O)SCF; Ea = 23.4 ± 0.9 kcal/mol   ΔE -18.7 ± 0.8 kcal/mol
3. CC(O)(CC1=NOC1=S)SCF; Ea = 28.3 ± 0.9 kcal/mol   ΔE -28.7 ± 0.8 kcal/mol
4. C=C([O-])SCF.CC1=[NH+]OC1=S; Ea = 38.0 ± 2.2 kcal/mol   ΔE 22.6 ± 2.4 kcal/mol

* * *

**C=CCO/C=C\C(C)=O**
1. C=CCC(C=O)C(C)=O; Ea = 34.5 ± 0.4 kcal/mol   ΔE -15.5 ± 0.4 kcal/mol
2. CC1(O)C=COC=CC1; Ea = 40.1 ± 0.4 kcal/mol   ΔE -7.5 ± 0.4 kcal/mol
3. CC1=C[C@H]2C[C@H](CO2)O1; Ea = 40.7 ± 0.4 kcal/mol   ΔE -17.7 ± 0.4 kcal/mol
4. C=CC.CC(=O)C=C=O; Ea = 45.3 ± 0.4 kcal/mol   ΔE -0.2 ± 0.4 kcal/mol
5. C=CCO/C(C)=C\C=O; Ea = 51.9 ± 0.4 kcal/mol   ΔE 2.5 ± 0.4 kcal/mol
6. C=CCOC=C=C(C)O; Ea = 66.5 ± 0.4 kcal/mol   ΔE 24.6 ± 0.4 kcal/mol
7. CC(=O)C1CC=COC1; Ea = 68.8 ± 0.4 kcal/mol   ΔE -21.9 ± 0.4 kcal/mol